Calculated reactions (electronic energies, gas phase; relative to separate molecules; closed-shell steps only)

{"reactant": "Cl[C@@H]1C[C@@]2(CN=N2)N1", "reactions_kcal_mol": [{"product": "C=C1CC(Cl)N1.N#N", "barrier": 31.1, "error": 2.1, "type": "retro-[2+2] cycloaddition"}]}
{"reactant": "C=C(C)/C(C=O)=C\\S", "reactions_kcal_mol": [{"product": "CC(C)=C(C=O)C=S", "barrier": 22.0, "error": 0.6, "type": "[1,5] hydrogen shift"}, {"product": "C=C(C)C(C=O)C=S", "barrier": 63.5, "error": 0.6, "type": "[1,3] hydrogen shift"}, {"product": "C=C(C)/C(C=S)=C/O", "barrier": 64.0, "error": 2.1, "type": "[1,5] hydrogen shift"}, {"product": "C.C=C=C(C=O)C=S", "barrier": 74.4, "error": 0.6, "type": "loss of methane"}]}
{"reactant": "C[C@@]12CCC[C@@H](CC1=S)O2", "reactions_kcal_mol": [{"product": "C[C@@]12CCC[C@@H](C=C1[S-])[OH+]2", "barrier": 67.4, "error": 0.7, "type": "hydrogen shift"}, {"product": "CC1=CCCC(O)CC1=S", "barrier": 75.6, "error": 0.7}, {"product": "CC1(O)CCC=CCC1=S", "barrier": 77.2, "error": 0.7}, {"product": "C=C1CCCC(O)CC1=S", "barrier": 77.3, "error": 0.7}]}
{"reactant": "CN=C=C=NCC(C)(C)OC", "reactions_kcal_mol": [{"product": "C=C(C)CN=C=C=NC.CO", "barrier": 67.8, "error": 0.8, "type": "loss of methanol"}]}
{"reactant": "N=O.O=S=NC#CC1=CN1", "reactions_kcal_mol": [{"product": "NOC1(C#CN=S=O)C=N1", "barrier": 8.4, "error": 0.7, "type": "addition"}]}
{"reactant": "CC/C(=N/C(Cl)Cl)C1(C)CC1", "reactions_kcal_mol": [{"product": "CC/C(C)=C(/CC)N=C(Cl)Cl", "barrier": 56.6, "error": 2.1}]}
{"reactant": "C=C1NC1(C)Br.C=CPC", "reactions_kcal_mol": [{"product": "C/P=C/CC[C@@H]1N[C@]1(C)Br", "barrier": 27.3, "error": 0.7, "type": "addition"}, {"product": "CP[C@@H](C)CC1=N[C@@]1(C)Br", "barrier": 27.6, "error": 0.8, "type": "addition"}, {"product": "CP[C@H]1C[C@@]2(C1)N[C@@]2(C)Br", "barrier": 75.0, "error": 0.8, "type": "[2+2] cycloaddition"}]}
{"reactant": "OC[C@@]1(F)C[C@H]1Br", "reactions_kcal_mol": [{"product": "C=CC(F)(Br)CO", "barrier": 49.2, "error": 2.1}, {"product": "C=C(CO)C(F)Br", "barrier": 64.4, "error": 0.5}, {"product": "CC(Br)/C(F)=C/O", "barrier": 68.3, "error": 0.7}, {"product": "OC/C(F)=C\\CBr", "barrier": 69.2, "error": 0.5}, {"product": "F.O/C=C1\\CC1Br", "barrier": 74.2, "error": 0.5, "type": "loss of hydrogen fluoride"}, {"product": "Br.OCC1(F)C=C1", "barrier": 75.7, "error": 0.5, "type": "loss of hydrogen bromide"}, {"product": "F.OCC1=C(Br)C1", "barrier": 77.1, "error": 0.5, "type": "loss of hydrogen fluoride"}, {"product": "OC[C@]1(Br)C[C@@H]1F", "barrier": 80.4, "error": 0.5}]}
{"reactant": "C#CC(C)C(=N)CN", "reactions_kcal_mol": [{"product": "C=C=CC.N#CCN", "barrier": 44.3, "error": 0.6}, {"product": "C#C[C@@H](C)[C@@]1(N)CN1", "barrier": 62.9, "error": 0.6}, {"product": "C#CC(C)/C(N)=C\\N", "barrier": 65.6, "error": 0.6, "type": "[1,3] hydrogen shift"}, {"product": "CC1C=CNCC1=N", "barrier": 82.5, "error": 0.6}, {"product": "C=C1N=C(CN)C1C", "barrier": 90.0, "error": 0.7}]}
{"reactant": "C=C(CC)[C@@]1(Br)C[C@H]1F", "reactions_kcal_mol": [{"product": "Br.C=C(CC)C1=CC1F", "barrier": 60.0, "error": 0.6, "type": "loss of hydrogen bromide"}, {"product": "C=C(CC)/C(Br)=C\\CF", "barrier": 61.5, "error": 2.1}, {"product": "C=C(CC)C1(Br)C=C1.F", "barrier": 76.3, "error": 0.6, "type": "loss of hydrogen fluoride"}, {"product": "C=C(CC)/C(Br)=C/CF", "barrier": 92.2, "error": 2.3}]}
{"reactant": "ClCCSOBr", "reactions_kcal_mol": [{"product": "O=S(Br)CCCl", "barrier": 11.6, "error": 2.1, "type": "[1,2] shift of a group"}, {"product": "OBr.S=CCCl", "barrier": 54.7, "error": 0.5}]}
{"reactant": "CSCOC(=O)SC", "reactions_kcal_mol": [{"product": "COC(=S)OCSC", "barrier": 70.2, "error": 0.6, "type": "[1,3] shift of a group"}, {"product": "C=S.COC(=O)SC", "barrier": 86.7, "error": 0.6}, {"product": "CSC(=O)CSCO", "barrier": 88.7, "error": 0.6}]}